Isomers by computed energy, kcal/mol (gas phase, electronic energies; best shapes found; machine-learned potential)

| isomer | energy |
|---|---|
| C=NC/C=C(\F)NCC | 0.0 |
| C=NC/C=C(/F)NCC | 0.1 ± 0.6 |
| C/C=N\C(F)=C\N(C)C | 3.4 ± 0.6 |
| CC/N=C(\F)C1CN1C | 3.5 ± 0.6 |
| CCN/C(F)=C1\CN1C | 27.3 ± 0.6 |

| isomer | energy |
|---|---|
| CC(=O)/C(O)=C/C(=O)CC1CC1 | 0.0 |
| O=CC/C(O)=C/C(=O)CC1CC1 | 5.0 ± 0.5 |
| O=C(/C=C(\O)CC1CC1)C1CO1 | 25.9 ± 0.5 |
| O=C(/C=C(\O)C1CO1)CC1CC1 | 27.2 ± 0.5 |

| isomer | energy |
|---|---|
| C/C=C1/O[C@H]2CO[C@]1(C)N2 | 0.0 |
| CC#C[C@@]1(C)N[C@@H](O)CO1 | 15.5 ± 0.7 |
| CC=C=C(C)NC(O)C=O | 16.9 ± 0.7 |
| CC#C/C(C)=N\C(O)CO | 17.9 ± 0.7 |
| CC#C/C(C)=N/C(O)CO | 20.1 ± 0.7 |
| C=C(C#CC)NC(O)CO | 23.2 ± 0.7 |
| CC#CC(C)(N)OCC=O | 23.5 ± 0.7 |

| isomer | energy |
|---|---|
| CC(=C=C=O)C=C=O | 0.0 |
| O=C=C1C/C1=C\C=O | 17.0 ± 0.4 |
| C=C(C#CO)C=C=O | 22.6 ± 0.3 |
| CC(=C=C=O)C#CO | 34.8 ± 0.4 |
| Cc1c#coc(=O)c1 | 35.3 ± 0.4 |